Isomers by computed energy, kJ/mol (gas phase, electronic energies; best shapes found; from a machine-learned potential, ±3 kJ/mol)

C/C(S)=C(/N)[SiH2]CC=O  0
CC(=S)C1(N)OCC[SiH2]1  19
C=C(S)C1(N)OCC[SiH2]1  39
C=C[SiH2]C(N)(O)C(C)=S  48
C[C@]1(S)N[C@]12OCC[SiH2]2  90
CC(=S)/C(N)=[SiH]\CCO  107
CC(=S)C1([NH3+])OCC[SiH-]1  173

---

CC1(O)CC(=O)O[Si](C)(C)O1  0
C[Si](C)(C)OC(=O)CC(=O)O  73
C[Si](C)(C)O/C(O)=C/C(=O)O  101